Calculated reactions and barriers (gas phase, no zero-point energy; products apart)

C=C(F)[C:1]#C[CH2:2][Br:3]>>C=C(F)[C:1](=C=[CH2:2])[Br:3]
broken C2–Br3; formed C1–Br3
activation energy 52 ± 2 kcal/mol; energy change -1 ± 1 kcal/mol

FC(C#C[CH2:2]Br)=[CH2:1]>>FC(=C=C=[CH:2]Br)[CH3:1]
broken C2–H3; formed C1–H3
activation energy 68 ± 1 kcal/mol; energy change 8 ± 1 kcal/mol

C=[C:1](C#[C:3]CBr)[F:2]>>C=[C:1]=C=[C:3](CBr)[F:2]
broken C1–F2; formed F2–C3
activation energy 73 ± 1 kcal/mol; energy change 9 ± 1 kcal/mol

BrCC#C[C:2](=[CH2:1])[F:3]>>BrCC#C[C:2]#[CH:1].[FH:3]
broken C1–H4, C2–F3; formed F3–H4
activation energy 77 ± 1 kcal/mol; energy change 23 ± 1 kcal/mol

C=[C:1](C#C[CH2:3]Br)[F:2]>>C=[C:1]=C=C=[CH:3]Br.[FH:2]
broken C1–F2, C3–H4; formed F2–H4
activation energy 80 ± 1 kcal/mol; energy change 29 ± 1 kcal/mol